Calculated reactions, lowest barriers found (gas phase, no zero-point energy; products apart; closed-shell steps only; from a machine-learned potential)

O=C(/N=N/CF)C(O)N=S

| product | reaction energy (kcal/mol) | barrier (kcal/mol) | kind |
|---|---|---|---|
| O=C=NN(CF)S/N=C\O | -30.7 ± 2.1 | 19.8 ± 2.1 | [3,3] sigmatropic shift |
| O=C(/N=N/CF)/C(O)=N\S | -24.4 ± 2.1 | 42.4 ± 2.1 | [1,3] hydrogen shift |
| [O-]/C(=N\[NH+]=C\F)C(O)N=S | -5.2 ± 2.1 | 56.2 ± 2.1 | [1,2] hydrogen shift |

* * *

C#CC(CC)(CC)OCC

| product | reaction energy (kcal/mol) | barrier (kcal/mol) | kind |
|---|---|---|---|
| C=C.C=C=C(CC)OCC | 23.2 ± 0.4 | 55.5 ± 0.4 | loss of ethylene |
| CCOC=C=C(CC)CC | -4.0 ± 0.4 | 66.4 ± 0.4 | [1,3] shift of a group |
| C#C.C/C=C(/CC)OCC | 24.5 ± 0.4 | 79.8 ± 0.5 | loss of acetylene |